Calculated relative energies of isomers, kJ/mol (gas phase, no zero-point energy; best shapes found; from a machine-learned potential, ±1.8 kJ/mol)

CCC(=O)[C@@]1(C)[C@H](C)CN1N < CC/C(O)=C(\C)C(C)CN=N < CC/C(O)=C(/C)C(C)CN=N
0, 25, 29

CC1(F)SC1=N < CC(F)=C=NS < C/C(F)=C1/NS1 < CC(F)=C=[NH+][S-] < C/C(F)=C1N=[SH]/1
0, 97, 106, 163, 235